Computed activation energies (electronic energies, gas phase; relative to separate molecules; closed-shell steps only; machine-learned potential)

reaction, barrier (kcal/mol)
N#CS(=O)[O-] >> N#COS[O-]  52.5 ± 0.3
BO.C#CC#CC >> C#C/C=C(\C)BO  19.9 ± 0.5
BO.C#CC#CC >> CC#CC#CBO.[H][H]  36.0 ± 0.5
BO.C#CC#CC >> CC1=C=C=C[BH2-][OH+]1  37.0 ± 0.5
BO.C#CC#CC >> CC=C=C=CBO  42.2 ± 0.5
BO.C#CC#CC >> C=C=C=C(C)BO  44.0 ± 0.5
BO.C#CC#CC >> BOC(C)=C=C=C  58.3 ± 0.5
BO.C#CC#CC >> BOC=C=C=CC  60.0 ± 0.5
C#CCC.c1cc[nH]c1 >> CC=C=CC1CC=CN1  42.5 ± 0.6
C#CCC.c1cc[nH]c1 >> C=C(CC)C1C=CN=C1  50.8 ± 0.6
C#CCC.c1cc[nH]c1 >> CC/C=C/C1C=CN=C1  54.0 ± 0.6
C#CCC.c1cc[nH]c1 >> C=C(CC)c1ccc[nH]1  74.3 ± 0.6
C=C.[CH2-][S+](C)C >> C1CC1.CSC  28.0 ± 0.5
C=C.[CH2-][S+](C)C >> [CH2-][S+](C)CCC  31.8 ± 0.4
C#CCC.C=P(C)(C)C >> CC=C=CP(C)(C)(C)C  24.3 ± 0.6
C#CCC.C=P(C)(C)C >> C=C(CC)CP(=C)(C)C  81.5 ± 2.1
C=C(C)SN(C)C=N >> C/N=C/NCC(C)=S  33.1 ± 0.6
C=C(C)SN(C)C=N >> C=NC=N.CC(C)=S  48.9 ± 0.6
C=C(C)SN(C)C=N >> CC(C)=S.CN=C=N  59.2 ± 0.6
C=C(C)SN(C)C=N >> CC1=CC(N)N(C)S1  70.8 ± 0.6
N/C=C/NO >> N=CC(N)O  30.8 ± 0.3
N/C=C/NO >> NC1C=N1.O  34.4 ± 2.0
N/C=C/NO >> NC/C=N/O  54.2 ± 0.4
C=C(C)[C@@H](C)[C@@](C)(O)ON >> CC(=O)ON.CC=C(C)C  40.9 ± 0.7